Isomers, calculated energies in kcal/mol (gas phase, no zero-point energy; best shapes found; ±0.8 kcal/mol)

C[C@@]12NCS[C@@H]1C[C@H](N)OS2  0
C[C@]12NCS[C@@H]1C[C@H](N)OS2  0
C=C1SO[C@@H](N)C[C@H]1SCN  14
C=C(SOC=N)C(C)SCN  24
C=C(SO)C(/C=C/N)SCN  28